Calculated reactions and barriers (gas phase, electronic energies; products apart; ±0.5 kcal/mol)

reactant: C[CH:2](C=[CH2:1])[CH2:3]C=[S:4]
product: C/[CH:2]=C/[CH2:1][S:4]C=[CH2:3]
bonds: broken C2–C3; formed C1–S4
barrier: 32.2 kcal/mol
reaction energy: 0.7 kcal/mol

reactant: CC([CH:2]=[CH2:1])[CH2:3]C=[S:4]
product: CC1[CH2:2][CH2:1][S:4]C=[CH:3]1
bonds: broken C3–H5; formed C1–S4, C2–H5
barrier: 57.5 kcal/mol
reaction energy: -21.8 kcal/mol

reactant: C=[CH:1][CH:2](C)[CH2:3]C=[S:4]
product: C(=[CH2:3])[SH:4].C=[C:1]=[CH:2]C
bonds: broken C1–H5, C2–C3; formed S4–H5
barrier: 59.1 kcal/mol
reaction energy: 36.0 kcal/mol